[R]CS with hydrogen fluoride: calculated barriers for 6 substituents R (electronic energies, gas phase; reactants and products apart; closed-shell steps only; lowest routes found; from a machine-learned potential, ±0.4 kcal/mol)

R = methoxymethyl: COCCS.F → COCCF.S

| R | barrier (kcal/mol) | reaction energy (kcal/mol) |
|---|---|---|
| silyl | 72.9 | +14.6 |
| methoxycarbonyl | 79.4 | +11.1 |
| cyclopropyl | 60.5 | +8.1 |
| trifluoromethoxy | 67.5 | +4.0 |
| methoxymethyl | 75.0 | +9.9 |
| methyl | 69.6 | +7.4 |